Isomers, calculated energies in kcal/mol (electronic energies, gas phase; best shapes found; machine-learned potential, ±0.6 kcal/mol)

CC1(C)NCOCO1 < C=C(C)NCOCO < C=C(C)OCOCN
0.0, 13.3, 17.0

C=CP(C)CCB(C)O < CC1BOCCP(C)C1 < C=CP(C)CC(C)BO
0.0, 4.7, 12.6

CC#C/C=C(\[O-])C(O)CCl < CC#CCC(=O)C([O-])CCl < CC#CCC(=O)C(O)[CH-]Cl
0.0, 17.6, 38.7

CO/C=C(\[O-])C(O)COC < COC/C([O-])=C(\O)COC < COCC(=O)C([O-])COC < COCC(OC)C(=O)C[O-] < CO[CH-]C(O)C(=O)COC
0.0, 7.7, 8.7, 12.8, 35.3